Computed reactions, easiest found (electronic energies, gas phase; relative to separate molecules; ±2 kcal/mol)

Reactant: C[C@H](N)[C@]12[CH-][S+]1O2.O=C(F)C1=CNO1
Product: C[C@H](N)[C@]1([C@H]2NO/C2=C(/[O-])F)C=[S+]O1
Barrier: 26 kcal/mol
Reaction energy: 22 kcal/mol